Substitution at carbon, calculated (gas phase, no zero-point energy; relative to the pair in contact; products in contact; closed-shell steps only)

(reaction energy, barrier; kcal/mol)
- ClCCc1ccncc1.[OH-] → OCCc1ccncc1.[Cl-]: -39.6 ± 0.7, 7.7 ± 0.7
- ClCCBr.[CH2-]C#N → N#CCCCCl.[Br-]: -61.8 ± 0.6, 8.5 ± 0.5
- ClCCBr.[CH2-]C#N → N#CCCCBr.[Cl-]: -51.4 ± 0.5, 9.4 ± 0.5
- ClCCc1ccncc1.[F-] → FCCc1ccncc1.[Cl-]: -22.5 ± 0.7, 9.8 ± 0.7
- C=C[O-].COCCCCl → C=COCCCOC.[Cl-]: -26.6 ± 0.6, 10.5 ± 0.6
- CC(Cl)c1ccncc1.[OH-] → CC(O)c1ccncc1.[Cl-]: -49.1 ± 0.7, 11.4 ± 0.7
- NCCCCl.[F-] → NCCCF.[Cl-]: -22.6 ± 0.4, 12.0 ± 0.4
- C=C[O-].CC(Cl)Oc1ccccc1 → C=COC(C)Oc1ccccc1.[Cl-]: -21.5 ± 0.9, 12.1 ± 0.9
- NCCCl.[F-] → NCCF.[Cl-]: -17.1 ± 0.4, 12.9 ± 0.3
- C=[O+]C.NCCCl → C=O.C[NH2+]CCCl: -25.9 ± 0.5, 14.0 ± 0.5
- FCCCl.[Br-] → ClCCBr.[F-]: 30.5 ± 0.5, 37.3 ± 0.4
- CC#CCCCl.[CH2-]C#N → N#CCCCCl.[C-]#CC: 4.4 ± 0.7, 55.9 ± 0.6
- CC(C)CCCl.[C-]#N → CC(C#N)CCCl.[CH3-]: 44.7 ± 0.6, 75.9 ± 0.6
- CC(C)C(C)Cl.[F-] → C[C@@H](F)[C@@H](C)Cl.[CH3-]: 63.2 ± 0.5, 78.8 ± 0.5
- CC(=O)OC(C)Cl.[OH-] → CC(=O)O[CH-]Cl.CO: 15.2 ± 0.6, 83.7 ± 0.6